Calculated reactions, lowest barriers found (gas phase, no zero-point energy; reactants and products apart; closed-shell steps only; machine-learned potential)

From C/N=C\CN.C=C/C=C\OC

| product | barrier (kJ/mol) | reaction energy (kJ/mol) | kind |
|---|---|---|---|
| C=CC[C@@H](OC)[C@H](CN)N=C | 155 ± 3 | -89 ± 3 | addition |

* * *

From C=CC(C)(C)C1CN1Cl

| product | barrier (kJ/mol) | reaction energy (kJ/mol) | kind |
|---|---|---|---|
| C=CC(C)(C)C(Cl)N=C | 186 ± 3 | -130 ± 3 |  |
| C=CC(C)(C)C/C=N/Cl | 240 ± 9 | -76 ± 3 |  |
| C=CC(C)(C)C1=NC1.Cl | 249 ± 9 | -6 ± 3 | loss of hydrogen chloride |
| CC=C(C)C.ClN1C=C1 | 301 ± 3 | 224 ± 3 |  |
| C=CC(C)(C)C/N=C\Cl | 327 ± 3 | -154 ± 3 |  |

* * *

From CC1=CCOC1Br

| product | barrier (kJ/mol) | reaction energy (kJ/mol) | kind |
|---|---|---|---|
| Br.Cc1ccoc1 | 109 ± 2 | 23 ± 2 | loss of hydrogen bromide |
| CC1=COCC1Br | 124 ± 2 | 5 ± 2 | [1,3] shift of a group |
| C=CC(C)(Br)C=O | 194 ± 2 | 26 ± 2 |  |

* * *

From [BH3-]O/C(C)=[NH+]/CBr

| product | barrier (kJ/mol) | reaction energy (kJ/mol) | kind |
|---|---|---|---|
| BOC(C)NCBr | 96 ± 2 | -64 ± 2 | [1,3] hydrogen shift |
| [BH3-]OC(=C)[NH2+]CBr | 348 ± 2 | 159 ± 2 | [1,3] hydrogen shift |

* * *

From C=NC(Br)(C=O)SC

| product | barrier (kJ/mol) | reaction energy (kJ/mol) | kind |
|---|---|---|---|
| CS/C(C=O)=N/CBr | 111 ± 2 | -15 ± 2 | [1,3] shift of a group |
| C/N=C(\Br)C=O.C=S | 173 ± 2 | 83 ± 2 |  |
| C=N/C(Br)=C/O.C=S | 191 ± 3 | 126 ± 2 |  |

* * *

From N#CCC(N)=S.O=CC1=CCO1

| product | barrier (kJ/mol) | reaction energy (kJ/mol) | kind |
|---|---|---|---|
| N#C/C=C(\N)SC1(C=O)CCO1 | 91 ± 4 | -85 ± 4 | addition |
| N#CCC(=N)SC1CO/C1=C\O | 151 ± 4 | -37 ± 4 | addition |

* * *

From C/N=C/F.C=COC

| product | barrier (kJ/mol) | reaction energy (kJ/mol) | kind |
|---|---|---|---|
| C=NC(F)CCOC | 161 ± 2 | -82 ± 2 | addition |
| C=N[C@@H](F)[C@H](C)OC | 167 ± 2 | -81 ± 2 | addition |

* * *

From C=CO.C=NCC1CO1

| product | barrier (kJ/mol) | reaction energy (kJ/mol) | kind |
|---|---|---|---|
| O=CCCNCC1CO1 | 69 ± 3 | -112 ± 3 | addition |
| C=COCNCC1CO1 | 140 ± 3 | -63 ± 3 | addition |
| CN(CC=O)CC1CO1 | 156 ± 3 | -88 ± 3 | addition |

* * *

From COOCCCCS

| product | barrier (kJ/mol) | reaction energy (kJ/mol) | kind |
|---|---|---|---|
| CO.O=CCCCS | 171 ± 9 | -209 ± 2 | loss of methanol |
| C=S.CCCOOC | 348 ± 2 | 109 ± 2 |  |

* * *

From BO.C/N=C\CC#N

| product | barrier (kJ/mol) | reaction energy (kJ/mol) | kind |
|---|---|---|---|
| C/N=C\C/C=N/BO | 105 ± 2 | -123 ± 2 | addition |
| BOC(=N)C/C=N\C | 218 ± 2 | -14 ± 2 | addition |

* * *

From C=NC.N

| product | barrier (kJ/mol) | reaction energy (kJ/mol) | kind |
|---|---|---|---|
| CNCN | 205 ± 1 | -50 ± 1 | addition |
| C/N=C\N.[H][H] | 347 ± 1 | 35 ± 1 |  |

* * *

From C=CSC(=S)Br.CN/C(O)=C/F

| product | barrier (kJ/mol) | reaction energy (kJ/mol) | kind |
|---|---|---|---|
| C=CS[C@@]([S-])(Br)[C@H](F)/C(O)=[NH+]/C | 13 ± 4 | -101 ± 4 | addition |
| CNC(=O)C(F)CCSC(=S)Br | 73 ± 4 | -243 ± 4 | addition |
| Br.C=CC(F)C(=O)NC.S=C=S | 150 ± 9 | -185 ± 4 | loss of hydrogen bromide |
| CC(SC(=S)Br)N(C)/C(O)=C/F | 217 ± 4 | -93 ± 4 | addition |
| CN/C(=C/F)OCCSC(=S)Br | 222 ± 4 | -69 ± 4 | addition |